Loss of ammonia: 6 computed examples (gas phase, electronic energies; products apart; closed-shell steps only)

(barrier, reaction energy; kcal/mol)
N=C(N)O | N.N=C=O | 41.8 ± 0.3 | 5.2 ± 0.3
CC(C)=C(CN)C(C)N | C=C(C)/C(=C\C)CN.N | 56.7 ± 0.6 | 12.2 ± 0.6
C[C@@]1(N)N[C@H]1NO | CC1=NC1NO.N | 56.8 ± 0.5 | 20.2 ± 0.5
CN(CBr)CC(N)O | CN(/C=C/O)CBr.N | 71.2 ± 0.6 | 18.6 ± 0.6
C/C(=C/S)CC(C)N | C/C=C\C(C)=C/S.N | 71.7 ± 0.6 | 15.6 ± 0.6
C[C@@H]1[C@H]2C[C@](C)(C2)[C@]1(N)O | CC1=C(O)[C@]2(C)C[C@H]1C2.N | 80.8 ± 0.7 | 32.3 ± 0.7